Computed reactions and their energies (electronic energies, gas phase; relative to separate molecules; machine-learned potential, ±0.04 eV)

Start: C#CP/C=C\F.NC1C=C1CO

| product | reaction energy (eV) |
|---|---|
| N[C@@H]1[C@@H](C=C=P/C=C\F)[C@@H]1CO | -2.38 |